Calculated reactions (gas phase, electronic energies; relative to separate molecules; closed-shell steps only)

reactant: O=C=C1[C@H]2B[C@@H]12.[C]1OC2CN12
product: [O+]#CC1=C[BH-]2C1C21OC2CN21
barrier: -4 ± 3 kJ/mol

---

reactant: CC#C/C(=C/C)N=O
product: C=C/C(C#CC)=N\O
barrier: 107 ± 2 kJ/mol

reactant: CC#C/C(=C/C)N=O
product: CC#CC1=NOC1C
barrier: 155 ± 2 kJ/mol

reactant: CC#C/C(=C/C)N=O
product: C=CC(=C=CC)N=O
barrier: 337 ± 9 kJ/mol

---

reactant: CC(C)N=C=C(Cl)C#N
product: C=CC.N#CC(Cl)C#N
barrier: 165 ± 3 kJ/mol

reactant: CC(C)N=C=C(Cl)C#N
product: [C-]#[N+]C(Cl)=C=NC(C)C
barrier: 251 ± 3 kJ/mol

reactant: CC(C)N=C=C(Cl)C#N
product: CC(C)=NC#CC#N.Cl
barrier: 284 ± 3 kJ/mol

---

reactant: NCC1=C(Br)CC1
product: C=C(Br)C(=C)CN
barrier: 152 ± 2 kJ/mol

reactant: NCC1=C(Br)CC1
product: C=C1CC=C1Br.N
barrier: 299 ± 2 kJ/mol

reactant: NCC1=C(Br)CC1
product: NCC(Br)=C1CC1
barrier: 301 ± 2 kJ/mol

reactant: NCC1=C(Br)CC1
product: NCC1=C(CBr)C1
barrier: 328 ± 2 kJ/mol

reactant: NCC1=C(Br)CC1
product: Br[C@@H]1CC[C@]12CN2
barrier: 354 ± 2 kJ/mol

---

reactant: C[C@@]1(CO)P[C@@H]1OCN
product: CC(C=O)(CO)PCN
barrier: 205 ± 3 kJ/mol

reactant: C[C@@]1(CO)P[C@@H]1OCN
product: C/C(=C\O)C(P)OCN
barrier: 246 ± 3 kJ/mol

reactant: C[C@@]1(CO)P[C@@H]1OCN
product: CC1(CO)C=P1.NCO
barrier: 256 ± 3 kJ/mol

reactant: C[C@@]1(CO)P[C@@H]1OCN
product: C=C(C)C(OCN)PO
barrier: 257 ± 3 kJ/mol

---

reactant: C=C(NC)[SiH2]NN
product: CN[C]CN[SiH2]N
barrier: 244 ± 2 kJ/mol

reactant: C=C(NC)[SiH2]NN
product: C/N=C(/C)[SiH2]NN
barrier: 268 ± 2 kJ/mol